[4+2] cycloaddition, calculated (gas phase, electronic energies; relative to separate molecules; from a machine-learned potential)

reaction energy, barrier in kcal/mol
O=S=O.Oc1ccccc1>>O=S1OC2C=CC1C=C2O  38.9 ± 0.7  43.3 ± 0.8
Nc1ccccc1.O=S=O>>NC1=CC2C=CC1S(=O)O2  35.8 ± 0.8  38.4 ± 0.8
C[SiH2]CC=S.O=C/C=C/CF>>C[SiH2]C[C@H]1OC=C[C@H](CF)S1  -25.7 ± 0.8  11.2 ± 0.8
C1=CCC=C1.O=S=O>>O=S1OC2C=CC1C2  5.8 ± 0.6  16.6 ± 0.6
C=N/C(Cl)=C\F.O=C1CNC1S>>F[C@H]1O[C@@]2(CN=C1Cl)CN[C@@H]2S  -39.0 ± 0.8  27.8 ± 0.8
C=N/C(Cl)=C\F.O=C1CNC1S>>F[C@H]1C(Cl)=NCO[C@]12CN[C@H]2S  -35.6 ± 0.9  24.4 ± 0.8
O=S=O.c1ccoc1>>O=S1OC2C=CC1O2  21.4 ± 0.6  25.4 ± 0.6
CC(=O)C=N.CO/C=C/N=S>>CO[C@H]1C=NSN[C@@H]1C(C)=O  -42.7 ± 2.1  7.4 ± 2.1
C=N/C(Cl)=C\F.O=C1CNC1S>>F[C@H]1C(Cl)=NCO[C@]12CN[C@@H]2S  -36.7 ± 0.9  23.1 ± 0.8
O=S=O.Oc1ccccc1>>O=S1OC2C=CC1C(O)=C2  37.6 ± 0.8  38.7 ± 0.8
C=CC(=C)C.O=S=O>>CC1=CCOS(=O)C1  -4.0 ± 0.6  15.9 ± 0.6
C=CC#CC=O.OC1=C(F)N2CN12>>O=CC1=C=CC[C@]2(O)N3CN3[C@]12F  -44.6 ± 0.9  28.3 ± 1.0